[1,5] hydrogen shift: 5 computed examples (gas phase, no zero-point energy; closed-shell steps only)

(barrier, reaction energy; eV)
C=N/C(Cl)=C1/CN1 | C/N=C(/Cl)C1=NC1 | 1.49 ± 0.02 | -0.12 ± 0.02
C/C(=C\Cl)P1ON[C@@H]2C[C@@]21C | C/C(CCl)=[P+]1\O[N-][C@@H]2C[C@@]21C | 2.46 ± 0.09 | 1.63 ± 0.09
C=C(C[SiH2]N)/C(C)=N\O | C/C(C[SiH2]N)=C(/C)N=O | 1.49 ± 0.03 | 0.36 ± 0.03
O[C]Cc1ccccc1 | O[C]C=C1C=CCC=C1 | 4.30 ± 0.02 | 0.79 ± 0.02
C=C=C1ON(C)CC1=S | C#CC1=C(S)CN(C)O1 | 1.38 ± 0.03 | 0.13 ± 0.03